Computed reactions and barriers (gas phase, no zero-point energy; relative to separate molecules; closed-shell steps only; machine-learned potential, ±0.8 kcal/mol)

C1CO[C:3](=[O:2])O1.Cl[C@H]1C[C@H]1[SiH3:1]>>Cl[C@H]1C[C@H]1[SiH2:1][O:2][CH:3]1OCCO1
broken Si1-H4; formed Si1-O2, H4-C3
barrier 35.1 kcal/mol, ΔE -26.6 kcal/mol

Cl[C@H]1C[C@H]1[SiH3:1].O=C1OC[CH2:2][O:3]1>>O=C(OC[CH3:2])[O:3][SiH2:1][C@@H]1C[C@@H]1Cl
broken Si1-H4, C2-O3; formed Si1-O3, H4-C2
barrier 67.0 kcal/mol, ΔE -51.9 kcal/mol

Cl[C@H]1C[C@H]1[SiH3:1].O=[C:2]1OCC[O:3]1>>O=[C:2](OCC[OH:3])[SiH2:1][C@@H]1C[C@@H]1Cl
broken Si1-H4, C2-O3; formed Si1-C2, H4-O3
barrier 70.4 kcal/mol, ΔE -7.1 kcal/mol

CC[C:3]#C/C=[CH:2]/C[BH2:1]>>CC[CH:3]=C=C[CH:2]1C[BH:1]1
broken B1-H4; formed B1-C2, C3-H4
barrier 64.7 kcal/mol, ΔE 16.5 kcal/mol